Calculated reactions, lowest barriers found (electronic energies, gas phase; products apart; from a machine-learned potential, ±0.4 kcal/mol)

{"reactant": "C=C(OC)C(C)(CC)CO", "reactions_kcal_mol": [{"product": "C=O.CC/C(C)=C(\\C)OC", "barrier": 39.3, "reaction_energy": 22.7, "type": "loss of formaldehyde"}, {"product": "CC[C@@]1(C)CO[C@@]1(C)OC", "barrier": 58.2, "reaction_energy": 1.7}, {"product": "C=C.CO/C(C)=C(\\C)CO", "barrier": 60.5, "reaction_energy": 29.9, "type": "loss of ethylene"}, {"product": "C=C.CO/C(C)=C(/C)CO", "barrier": 62.3, "reaction_energy": 29.6, "type": "loss of ethylene"}, {"product": "CCC(=O)C(C)(CC)CO", "barrier": 74.6, "reaction_energy": -22.9, "type": "[1,3] shift of a group"}, {"product": "CC[C@@]1(C)COC[C@H]1OC", "barrier": 88.6, "reaction_energy": -3.4}, {"product": "C=C(OC)C(C)CC.C=O", "barrier": 92.9, "reaction_energy": 19.6, "type": "loss of formaldehyde"}]}